Reactions found by calculation (gas phase, no zero-point energy; products apart; from a machine-learned potential)

C=C(C)[C:1](C=N)([CH3:2])[Cl:3] → C=C(C)[C:1](C=N)=[CH2:2].[ClH:3] (loss of hydrogen chloride): broken C1-Cl3, C2-H4; formed Cl3-H4; Ea = 53.3 ± 0.6 kcal/mol   ΔE 15.6 ± 0.6 kcal/mol

CC(Cl)(C(=[CH2:1])[CH3:2])[CH:3]=[NH:4] → C[C@]1(Cl)C(=[CH2:2])[CH2:1][C@@H:3]1[NH2:4] (rearrangement): broken C2-H5; formed C1-C3, N4-H5; Ea = 53.5 ± 0.6 kcal/mol   ΔE 5.9 ± 0.6 kcal/mol

CC(Cl)(C(=[CH2:1])[CH3:2])[CH:3]=[NH:4] → C[C@]1(Cl)C(=[CH2:2])[CH2:1][C@H:3]1[NH2:4] (rearrangement): broken C2-H5; formed C1-C3, N4-H5; Ea = 53.6 ± 0.6 kcal/mol   ΔE 5.7 ± 0.6 kcal/mol

C=C(C)[C:1](C)([Cl:2])[CH:3]=N → C=C(C)[C:1](C)=[C:3]=N.[ClH:2] (loss of hydrogen chloride): broken C1-Cl2, C3-H4; formed Cl2-H4; Ea = 66.7 ± 0.6 kcal/mol   ΔE 19.1 ± 0.6 kcal/mol

CC(Cl)(C(=[CH2:1])[CH3:2])[CH:3]=[NH:4] → CC1(Cl)C(=[CH2:2])[CH2:1][NH:4][CH2:3]1 (rearrangement): broken C2-H5; formed C1-N4, C3-H5; Ea = 75.1 ± 2.1 kcal/mol   ΔE -6.2 ± 0.6 kcal/mol